Lowest calculated barriers found (gas phase, no zero-point energy; products apart; ±0.6 kcal/mol)

Reactions of C[C@H](SN)[C@H](CCl)NS

| product | barrier (kcal/mol) | reaction energy (kcal/mol) | kind |
|---|---|---|---|
| C=CC(CCl)NS.[NH3+][S-] | 47.1 | +40.4 |  |
| C=C(NS)C(C)SN.Cl | 55.7 | +12.8 | loss of hydrogen chloride |
| C/C=C(\CCl)NS.NS | 58.4 | +21.2 |  |